Calculated reactions and barriers (gas phase, electronic energies; relative to the pair in contact; products in contact; closed-shell steps only; ±3 kJ/mol)

COP(=O)([O-])[OH:1].[N-]=[N+:3]=[NH:2]>>COP(=O)([O-])[OH+:1][NH-:2].N#[N:3]
broken N2–N3; formed O1–N2
barrier 245 kJ/mol; reaction energy +185 kJ/mol